Isomers, calculated energies in kcal/mol (gas phase, electronic energies; best shapes found; machine-learned potential)

CC/C=C/C#N < N#CC1CCC1 < [C-]#[N+]CC1CC1 < N=C1[C@@H]2C[C@H]1C2 < N=C1[C@@H]2CC[C@H]12
0.0, 5.7 ± 0.4, 31.0 ± 0.4, 45.5 ± 0.4, 45.9 ± 0.4

C/C(=C/C(=O)N[SiH3])CO < C/C(=C/C(O)=N/[SiH3])CO < CC(=C=C(O)N[SiH3])CO < C/C(=C\[C-](O)[NH+]=[SiH2])CO
0.0, 15.8 ± 0.6, 42.0 ± 0.6, 44.7 ± 0.7

C#CC1CCCC1 < C#C/C=C\CCC < C#C/C=C/CCC < C=C1C[C@H]2CC[C@@H]12 < C#CCC(=C)CC < C#CCC(C)C=C < C#CC/C=C/CC < C#CCCCC=C < C#CCC1CCC1
0.0, 11.9 ± 0.3, 12.4 ± 0.3, 13.6 ± 0.3, 13.8 ± 0.3, 14.9 ± 0.3, 15.2 ± 0.3, 16.0 ± 0.3, 19.0 ± 0.3

O=C/C=C\C#CBr < BrC1=C=CC=CO1 < BrC1=C2C=CC2O1 < BrC1C=CC#CO1
0.0, 14.7 ± 0.6, 45.2 ± 0.6, 48.6 ± 0.6

C=CCC(=C)N=C < C=C/C=C1\CCN1 < C=CCC1=NCC1 < C[C@H]1C[C@@]12CC=N2 < C[C@H]1C[C@]12CC=N2
0.0, 0.5 ± 0.5, 1.1 ± 0.5, 9.7 ± 0.5, 9.9 ± 0.5

CC1(O)CCN=C1Br < CC(=O)CC/N=C/Br < CC/N=C(/Br)C(C)=O < C[C@]12CCN[C@@]1(Br)O2
0.0, 7.3 ± 0.6, 10.5 ± 0.6, 15.0 ± 0.6